Easiest reactions found, calculated (gas phase, electronic energies; reactants and products apart; closed-shell steps only)

CCO.O/C=C\CF
* CCO.O=CCCF, reaction energy -7.0 ± 0.6 kcal/mol   barrier 37.7 ± 0.6 kcal/mol
* CCOC(CO)CF, reaction energy -13.7 ± 0.6 kcal/mol   barrier 63.7 ± 0.6 kcal/mol

---

CC#C/C=C\O.CCO
* CCO/C(C)=C/C=C\O, reaction energy -25.5 ± 0.4 kcal/mol   barrier 53.5 ± 0.4 kcal/mol
* CC#CC[C@@H](O)[C@@H](C)O, reaction energy -22.0 ± 0.4 kcal/mol   barrier 88.3 ± 0.4 kcal/mol

---

C=CO.CCO
* CCOC(C)O, reaction energy -23.9 ± 0.2 kcal/mol   barrier 46.5 ± 0.2 kcal/mol
* CCOCCO, reaction energy -13.9 ± 0.2 kcal/mol   barrier 62.9 ± 0.2 kcal/mol
* CC(O)CCO, reaction energy -24.3 ± 0.2 kcal/mol   barrier 88.7 ± 0.2 kcal/mol

---

CCO.O/C=C\Br
* CCOC(O)CBr, reaction energy -22.1 ± 0.5 kcal/mol   barrier 48.8 ± 0.5 kcal/mol
* CCO/C=C\Br.O, reaction energy -0.4 ± 0.5 kcal/mol   barrier 64.7 ± 0.6 kcal/mol
* CCOC(Br)CO, reaction energy -18.3 ± 0.5 kcal/mol   barrier 65.2 ± 0.5 kcal/mol
* CCC(Br)C(O)O, reaction energy -32.0 ± 0.5 kcal/mol   barrier 83.4 ± 0.5 kcal/mol
* OCCC(O)CBr, reaction energy -21.8 ± 0.5 kcal/mol   barrier 92.1 ± 0.5 kcal/mol

---

CCO.COC/C=C\O
* CCOC(O)CCOC, reaction energy -21.9 ± 0.4 kcal/mol   barrier 47.2 ± 0.4 kcal/mol
* CCOC(CO)COC, reaction energy -11.7 ± 0.4 kcal/mol   barrier 64.5 ± 0.4 kcal/mol

---

CCO.O=C(O)/C=C\O
* CCOC(=O)/C=C\O.O, reaction energy -4.0 ± 0.4 kcal/mol   barrier 46.4 ± 0.4 kcal/mol
* CCOC(CO)C(=O)O, reaction energy -2.2 ± 0.4 kcal/mol   barrier 72.5 ± 0.4 kcal/mol

---

CCO.O/C=C/C(F)(F)F
* CCOC(O)CC(F)(F)F, reaction energy -21.9 ± 0.7 kcal/mol   barrier 44.9 ± 0.7 kcal/mol

---

CCO.O/C=C\Cl
* C=C=O.CCO.Cl, reaction energy 8.5 ± 0.5 kcal/mol   barrier 56.9 ± 0.5 kcal/mol
* CCOC(Cl)CO, reaction energy -17.8 ± 0.5 kcal/mol   barrier 65.4 ± 0.5 kcal/mol

---

CCO.NC(=O)/C=C\O
* C[C@@H](O)[C@H](O)CC(N)=O, reaction energy -19.3 ± 0.6 kcal/mol   barrier 77.3 ± 0.6 kcal/mol

---

C=C(C)/C=C/O.C=[O+][O-]
* C=C(C)[C@@H]1COO[C@H]1O, reaction energy -65.2 ± 0.4 kcal/mol   barrier -4.1 ± 0.4 kcal/mol
* CC1(/C=C/O)CCOO1, reaction energy -62.3 ± 0.4 kcal/mol   barrier 0.2 ± 0.4 kcal/mol
* CC1(/C=C/O)COOC1, reaction energy -58.9 ± 0.4 kcal/mol   barrier 2.6 ± 0.4 kcal/mol
* C=C(C)[C@@H]1OOC[C@H]1O, reaction energy -59.5 ± 0.4 kcal/mol   barrier 4.8 ± 0.4 kcal/mol
* C=O.CC1(/C=C/O)CO1, reaction energy -75.8 ± 0.4 kcal/mol   barrier 12.2 ± 0.6 kcal/mol

---

C=CO.C=[O+][O-]
* OC1CCOO1, reaction energy -70.1 ± 0.2 kcal/mol   barrier -3.0 ± 0.2 kcal/mol
* OC1COOC1, reaction energy -61.4 ± 0.3 kcal/mol   barrier 3.0 ± 0.3 kcal/mol
* O/C=C/COO, reaction energy -52.1 ± 0.3 kcal/mol   barrier 8.4 ± 0.2 kcal/mol
* C=C(O)COO, reaction energy -54.2 ± 0.3 kcal/mol   barrier 13.8 ± 0.3 kcal/mol
* C=O.OC1CO1, reaction energy -79.5 ± 0.3 kcal/mol   barrier 22.8 ± 2.0 kcal/mol

---

C=[O+][O-].O/C=C/c1ccco1
* O=CC(COO)c1ccco1, reaction energy -56.9 ± 0.5 kcal/mol   barrier -6.5 ± 0.5 kcal/mol
* O[C@@H]1OOC[C@H]1c1ccco1, reaction energy -66.8 ± 0.4 kcal/mol   barrier -3.2 ± 0.4 kcal/mol
* O/C=C/C1=C[C@@H]2OOC[C@@H]2O1, reaction energy -52.8 ± 0.5 kcal/mol   barrier 0.4 ± 0.5 kcal/mol
* O[C@@H]1COO[C@H]1c1ccco1, reaction energy -59.3 ± 0.4 kcal/mol   barrier 1.3 ± 0.4 kcal/mol
* O/C=C/[C@@]12COO[C@@H]1C=CO2, reaction energy -47.8 ± 0.4 kcal/mol   barrier 3.6 ± 0.5 kcal/mol
* O/C=C/C1=C[C@@H]2COO[C@@H]2O1, reaction energy -57.5 ± 0.4 kcal/mol   barrier 4.3 ± 0.5 kcal/mol
* O/C=C/c1occc1COO, reaction energy -54.1 ± 0.4 kcal/mol   barrier 7.0 ± 0.4 kcal/mol
* O/C=C/c1cc(COO)co1, reaction energy -53.4 ± 0.4 kcal/mol   barrier 11.2 ± 0.5 kcal/mol